Easiest reactions found, calculated (electronic energies, gas phase; reactants and products apart; closed-shell steps only; from a machine-learned potential)

C=C=C(F)C(C)=C=O
  C=C1C(=O)C(C)=C1F   activation energy 75 ± 2 kJ/mol   reaction energy -79 ± 2 kJ/mol
  C#C/C(F)=C(/C)C=O   activation energy 171 ± 2 kJ/mol   reaction energy -22 ± 2 kJ/mol
  C#CC1(F)C(C)=C1O   activation energy 254 ± 2 kJ/mol   reaction energy +132 ± 2 kJ/mol
  C#C/C(F)=C(\C)C=O   activation energy 340 ± 2 kJ/mol   reaction energy -18 ± 2 kJ/mol
CS(=O)(=O)[C@H]1[C@@H]2C=C[C@@H]21
  CS(=O)(=O)C1C=CC=C1   activation energy 122 ± 9 kJ/mol   reaction energy -192 ± 3 kJ/mol
  CS(=O)(=O)/C=C1\C=CC1   activation energy 257 ± 9 kJ/mol   reaction energy -83 ± 3 kJ/mol
  C=S(=O)(O)C1C2C=CC21   activation energy 264 ± 3 kJ/mol   reaction energy +195 ± 3 kJ/mol
  CS(=O)(=O)C1=CCC=C1   activation energy 290 ± 3 kJ/mol   reaction energy -195 ± 3 kJ/mol
  CS(=O)(=O)CC1=CC=C1   activation energy 304 ± 9 kJ/mol   reaction energy +58 ± 3 kJ/mol
  CS(=O)(O)=CC1=CC=C1   activation energy 338 ± 9 kJ/mol   reaction energy +221 ± 3 kJ/mol
C=CN(C)CC.OC(CF)CF
  CCN(C)CCOC(CF)CF   activation energy 291 ± 4 kJ/mol   reaction energy -24 ± 4 kJ/mol
C/N=C(\C)[C@@H]1C[C@H]1C
  CC1=CCC(C)N1C   activation energy 219 ± 9 kJ/mol   reaction energy -71 ± 2 kJ/mol
  C/C=C/C=C(/C)NC   activation energy 242 ± 2 kJ/mol   reaction energy -23 ± 2 kJ/mol
  C/N=C(\C)C=C(C)C   activation energy 281 ± 9 kJ/mol   reaction energy -30 ± 2 kJ/mol
C1=CSON=C1.CSCO[SiH3]
  CSCO[SiH2]N1CC=CSO1   activation energy 146 ± 3 kJ/mol   reaction energy -140 ± 3 kJ/mol
  CSCO[SiH2]O/N=C\C=C/S   activation energy 156 ± 3 kJ/mol   reaction energy -249 ± 3 kJ/mol
  CSCO[SiH2]N1C=CCSO1   activation energy 157 ± 4 kJ/mol   reaction energy -159 ± 3 kJ/mol
  CSCO[SiH2]O/N=C\C1CS1   activation energy 178 ± 3 kJ/mol   reaction energy -249 ± 3 kJ/mol
  CSCO[SiH2]C1C=NOSC1   activation energy 194 ± 3 kJ/mol   reaction energy -116 ± 3 kJ/mol
  CSCO[SiH2]C1CC=NOS1   activation energy 244 ± 3 kJ/mol   reaction energy -124 ± 3 kJ/mol
C=NC([SiH3])(ONC)SC
  C=N[C]SC.CNO[SiH3]   activation energy 124 ± 3 kJ/mol   reaction energy +52 ± 3 kJ/mol
  C/N=C(/[SiH3])ONC.C=S   activation energy 146 ± 3 kJ/mol   reaction energy +98 ± 3 kJ/mol
  C/N=C(\[SiH3])SC.CN=O   activation energy 166 ± 3 kJ/mol   reaction energy +52 ± 3 kJ/mol
  CNOC1(SC)[SiH2]N1C   activation energy 219 ± 3 kJ/mol   reaction energy +3 ± 3 kJ/mol
  C=N.C=NC(O)([SiH3])SC   activation energy 300 ± 3 kJ/mol   reaction energy -76 ± 3 kJ/mol
C=NC(C)(Br)/C(C)=C/S
  Br.C=N/C(C)=C(\C)C=S   activation energy 101 ± 3 kJ/mol   reaction energy +65 ± 3 kJ/mol
  C=N[C@@](C)(Br)[C@@H](C)C=S   activation energy 212 ± 3 kJ/mol   reaction energy +2 ± 3 kJ/mol
  C/N=C(/C)Br.CC#CS   activation energy 285 ± 3 kJ/mol   reaction energy +131 ± 3 kJ/mol
  C=C1[C@@H](S)CN[C@]1(C)Br   activation energy 289 ± 3 kJ/mol   reaction energy -64 ± 3 kJ/mol
C=C(C)CC(=O)/C=C(\O)[SiH3]
  C=C(C)C/C(O)=C/C(=O)[SiH3]   activation energy 22 ± 3 kJ/mol   reaction energy +14 ± 3 kJ/mol
  C[C@@H]1CC(=O)[C@@H](C(=O)[SiH3])C1   activation energy 234 ± 3 kJ/mol   reaction energy -45 ± 3 kJ/mol